Calculated reactions, lowest barriers found (gas phase, electronic energies; reactants and products apart; closed-shell steps only)

reaction, reaction energy, barrier (kcal/mol)
CCC(C=O)CN>>C=N.CC/C=C\O,+30.4 ± 0.5,43.7 ± 0.5
CCC(C=O)CN>>CC[C@@H]1CN[C@@H]1O,+10.9 ± 0.5,50.4 ± 0.5
CCC(C=O)CN>>CCC(C=N)CO,+2.5 ± 0.5,56.0 ± 0.5
CCC(C=O)CN>>C=C(C=O)CC.N,+9.5 ± 0.5,56.5 ± 0.5
CCC(C=O)CN>>C=C.NC/C=C/O,+34.6 ± 0.5,62.3 ± 0.5
CCC(C=O)CN>>C=O.CC/C=C/N,+26.6 ± 0.5,63.1 ± 0.5
CCC(C=O)CN>>CC/C(=C\O)CN,+8.0 ± 0.5,73.8 ± 0.5
CCC(C=O)CN>>C/C=C/CN.C=O,+30.3 ± 0.5,76.0 ± 0.5
C=C(Br)CCC.NOC(F)C=O>>CCC[C@@](C)(Br)NO[C@H](F)C=O,-21.8 ± 0.8,65.8 ± 0.9
C=C(Br)CCC.NOC(F)C=O>>CCC[C@@](Br)(C=O)C[C@@H](F)ON,-27.5 ± 0.8,71.1 ± 0.8
C=C(C)C#CNOCC>>C=C(C)C=C=N.CC=O,-45.1 ± 0.6,23.9 ± 0.6
CC1(O)OCC(=O)O1>>CC(=O)OCC(=O)O,-9.1 ± 0.3,34.6 ± 0.3
CC1(O)OCC(=O)O1>>CC(=O)OC(=O)CO,+3.6 ± 0.3,43.5 ± 0.3
CC1(O)OCC(=O)O1>>C.O=C1COC(=O)O1,+2.3 ± 0.3,85.2 ± 0.3
COC1(C)BOCNP1C>>C=NP(C)C(C)(BO)OC,+7.9 ± 0.7,42.2 ± 0.7
COC1(C)BOCNP1C>>BOCNP(C)C(=C)OC,+18.2 ± 0.7,44.4 ± 0.7
COC1(C)BOCNP1C>>C=C(OC)[BH-]1OC[NH+]=[PH]1C,+15.4 ± 0.7,57.7 ± 0.7
COC1(C)BOCNP1C>>CB1OCNP(C)C(C)O1,-53.9 ± 0.7,65.3 ± 0.7
COC1(C)BOCNP1C>>C=PC(C)(BOCN)OC,+27.9 ± 0.7,72.0 ± 0.7
COC1(C)BOCNP1C>>COC(C)P1CBOCN1,-4.3 ± 0.7,88.6 ± 0.7
COC1(C)BOCNP1C>>C.COC1(C)BOCN=P1,+23.2 ± 0.7,88.8 ± 0.7
COC1(C)BOCNP1C>>COC(C)BOC/N=P\C,+25.4 ± 0.7,103.7 ± 0.7
C=C(C)ONC(=O)CC>>C=C(C)O/N=C(/O)CC,+4.6 ± 0.6,42.9 ± 0.6
C=C(C)ONC(=O)CC>>CCC1=NOC(C)(C)O1,-13.2 ± 0.6,43.0 ± 0.6
C=C(C)ONC(=O)CC>>C=C1CC(O)(CC)NO1,+5.5 ± 0.6,58.1 ± 0.6
C=C(C)ONC(=O)CC>>C/C=C1/NOC(C)(C)O1,+6.8 ± 0.6,59.2 ± 0.7
C=C(C)ONC(=O)CC>>C=C(C)ON/C(O)=C/C,+21.0 ± 0.6,73.6 ± 0.6
C=C(C)ONC(=O)CC>>C=C(C)ON=C=O.CC,+28.3 ± 0.6,81.5 ± 0.6